Calculated start, saddle point and product (electronic energies, gas phase; ±0.7 kcal/mol)

CC/C(C(C)=O)=C(\F)NO → CCC(/C(F)=N/O)=C(\C)O ([1,5] hydrogen shift)

20
reactant, positions in Å
C 1.22 0.57 1.94
C 1.38 -0.02 0.54
C 0.10 0.03 -0.25
C -0.90 -1.04 -0.16
C -0.51 -2.30 0.57
O -2.02 -0.95 -0.65
C -0.15 1.08 -1.06
F 0.78 2.01 -1.25
N -1.33 1.40 -1.68
O -1.14 1.85 -3.01
H 2.15 0.51 2.51
H 0.45 0.05 2.51
H 0.93 1.62 1.88
H 2.15 0.53 0.01
H 1.72 -1.05 0.61
H 0.33 -2.78 0.07
H -0.21 -2.09 1.59
H -1.37 -2.98 0.57
H -1.97 0.61 -1.65
H -1.40 2.78 -2.97

20
transition state, 6.4 kcal/mol above the reactant
C 0.64 -2.32 0.17
C 0.87 -0.97 0.84
C 0.02 0.13 0.27
C 0.44 0.98 -0.77
C 1.83 0.88 -1.33
O -0.32 1.88 -1.27
C -1.26 0.38 0.78
F -1.68 -0.28 1.84
N -2.06 1.26 0.23
O -3.16 1.66 0.99
H 0.85 -2.26 -0.90
H -0.40 -2.63 0.28
H 1.27 -3.09 0.60
H 1.92 -0.69 0.75
H 0.67 -1.06 1.91
H 2.55 1.23 -0.60
H 2.08 -0.15 -1.58
H 1.89 1.50 -2.23
H -1.41 1.83 -0.58
H -3.89 1.61 0.37

20
product, -5.1 kcal/mol relative to the reactant
C 0.59 -2.28 0.34
C 0.89 -0.88 0.87
C 0.03 0.19 0.23
C 0.48 0.96 -0.80
C 1.85 0.85 -1.39
O -0.26 1.91 -1.39
C -1.32 0.35 0.73
F -1.67 -0.47 1.72
N -2.15 1.22 0.29
O -3.38 1.16 0.95
H 0.76 -2.34 -0.73
H -0.45 -2.55 0.52
H 1.22 -3.02 0.83
H 1.94 -0.64 0.70
H 0.74 -0.86 1.94
H 2.59 1.29 -0.73
H 2.13 -0.19 -1.56
H 1.87 1.38 -2.33
H -1.13 1.94 -0.96
H -3.88 1.85 0.51

Changing bonds at start, saddle and product (Å; atoms numbered as listed): N9-H19 1.02, 1.19, 1.77; O6-H19 1.86, 1.29, 0.98


COC(C=N)C(=S)C#CN → COC1C=[NH+]C(N)=C=C1[S-] (ring closure (ring of 6))

18
reactant, positions in Å
C -1.97 -1.58 -1.52
O -0.84 -0.82 -1.91
C -0.08 -0.39 -0.82
C 1.23 0.11 -1.38
N 2.33 -0.13 -0.79
C -0.71 0.78 -0.03
S -1.82 1.78 -0.69
C -0.19 0.93 1.26
C 0.34 1.04 2.34
N 0.87 1.14 3.56
H -1.66 -2.46 -0.96
H -2.47 -1.88 -2.43
H -2.65 -0.98 -0.91
H 0.13 -1.20 -0.12
H 1.13 0.68 -2.31
H 3.10 0.29 -1.30
H 0.79 2.03 4.03
H 1.73 0.65 3.73

18
transition state, 27.7 kcal/mol above the reactant
C -2.14 -1.49 -1.64
O -0.92 -0.79 -1.78
C -0.39 -0.42 -0.54
C 1.01 0.08 -0.81
N 1.69 0.61 0.12
C -1.04 0.74 0.22
S -2.07 1.80 -0.49
C -0.42 0.86 1.48
C 0.86 0.81 1.66
N 1.77 0.93 2.67
H -1.99 -2.42 -1.08
H -2.47 -1.73 -2.65
H -2.89 -0.88 -1.15
H -0.33 -1.28 0.15
H 1.37 0.00 -1.83
H 2.60 0.99 -0.12
H 2.04 1.87 2.92
H 2.55 0.29 2.64

18
product, 18.8 kcal/mol relative to the reactant
C -2.37 -1.27 -1.48
O -1.03 -0.88 -1.69
C -0.43 -0.40 -0.53
C 1.03 -0.27 -0.79
N 1.75 0.30 0.12
C -0.81 0.97 0.02
S -1.57 2.11 -0.89
C -0.14 1.20 1.24
C 1.14 0.84 1.32
N 2.10 1.00 2.34
H -2.42 -2.10 -0.77
H -2.76 -1.58 -2.44
H -2.96 -0.43 -1.10
H -0.55 -1.11 0.31
H 1.48 -0.62 -1.71
H 2.75 0.43 -0.01
H 2.29 0.13 2.83
H 1.76 1.67 3.01

Bond lengths, start to saddle to product (Å; atoms in order): N5-C9 3.89, 1.76, 1.45